Calculated reactions, lowest barriers found (electronic energies, gas phase; products apart)

CCN/C(O)=C(\C)CN

| product | barrier (kJ/mol) | reaction energy (kJ/mol) | kind |
|---|---|---|---|
| CC[NH2+]/C([O-])=C(\C)CN | 183 ± 3 | 101 ± 3 | [1,3] hydrogen shift |
| CCNC(=O)C(C)CN | 201 ± 3 | -98 ± 3 | [1,3] hydrogen shift |
| CCN=C=C(C)CN.O | 298 ± 3 | 105 ± 3 | loss of water |

* * *

CC1=C(P)C(=O)CO1

| product | barrier (kJ/mol) | reaction energy (kJ/mol) | kind |
|---|---|---|---|
| CC(=O)/C(P)=C1\CO1 | 226 ± 2 | 173 ± 2 | [1,5] shift of a group |
| CC12OCC(O)=C1P2 | 237 ± 2 | 216 ± 2 |  |
| C[C@]12OCC(=O)[C@H]1P2 | 240 ± 2 | 57 ± 2 |  |
| Cc1occ(O)c1P | 311 ± 2 | 35 ± 2 | [1,3] hydrogen shift |
| C/C=C(\P)C(=O)C=O | 435 ± 9 | 84 ± 2 |  |

* * *

C=C(C#CNC)CCO

| product | barrier (kJ/mol) | reaction energy (kJ/mol) | kind |
|---|---|---|---|
| C=C(C)C#CNC.C=O | 176 ± 3 | 83 ± 3 | loss of formaldehyde |
| C=CC(=C)C#CNC.O | 295 ± 3 | 46 ± 3 | loss of water |
| C=[NH+][C-]=C=C(C)CCO | 302 ± 3 | 159 ± 3 | [1,6] hydrogen shift |
| C/N=C/C1=C(CCO)C1 | 312 ± 3 | 47 ± 3 |  |